Computed reactions and their energies (gas phase, no zero-point energy; ±0.8 kcal/mol)

C#C[CH:3](C=[CH2:4])[NH:2]/C=[CH:1]/N(C)C → C#C/[CH:3]=C/[CH2:4][CH:1](C=[NH:2])N(C)C ([3,3] sigmatropic shift): broken N2–C3; formed C1–C4; ΔE -10 kcal/mol

C=CC([NH:1]/C=C/N(C)C)[C:2]#[CH:3] → C=CC1[N:1](/C=C/N(C)C)[C:2]1=[CH2:3] (rearrangement): broken N1–H4; formed N1–C2, C3–H4; ΔE 1 kcal/mol